CC(=O)NN with 6 partners: lowest calculated barriers found (electronic energies, gas phase; relative to separate molecules; closed-shell steps only; ±0.5 kcal/mol)

| partner | products | barrier (kcal/mol) | reaction energy (kcal/mol) |
|---|---|---|---|
| imidazole | CC(O)(NN)n1ccnc1 | 41.4 | 1.9 |
| 2-methoxybutadiene | C=C(CCO/C(C)=N\N)OC | 49.3 | -0.5 |
| hydrogen cyanide | C/C(=N/N)OC=N | 44.0 | 4.9 |
| formic acid | CC(O)(NN)OC=O | 18.3 | 3.5 |
| methylamine | CNC(C)(O)NN | 42.0 | 2.5 |
| hydroxylamine | CC(O)(NN)ON | 35.5 | -0.4 |